Isomers by computed energy, kcal/mol (gas phase, electronic energies; best shapes found; machine-learned potential, ±0.6 kcal/mol)

isomer,energy
N=CN=C=CC(=O)O,0.0
N/C=N\C#CC(=O)O,4.0
NC1N=C=C=C(O)O1,61.2